Lowest calculated barriers found (gas phase, electronic energies; reactants and products apart; from a machine-learned potential, ±1.8 kJ/mol)

{
 "reactant": "BO.C=NCC",
 "reactions_kj_mol": [
  {
   "product": "CCNCBO",
   "reaction_energy": -114,
   "barrier": 135,
   "type": "addition"
  },
  {
   "product": "C=NC(C)BO.[H][H]",
   "reaction_energy": 20,
   "barrier": 205
  }
 ]
}